Calculated reaction energies (gas phase, electronic energies; products apart; ±0.7 kcal/mol)

reactant: C[C@H](N)C#C[C@@:1]1([Br:2])[O:3][N:4]1C
product: CC(N)C#C[C:1](=[O:3])[N:4](C)[Br:2]
bonds: broken C1–Br2, O3–N4; formed Br2–N4
reaction energy: -42 kcal/mol

reactant: C[C@H](N)C#C[C@:1]1(Br)N(C)[O:2]1
product: CC(N)C#C/[C:1](Br)=[N+](/C)[O-:2]
bonds: broken C1–O2
reaction energy: -10 kcal/mol

reactant: C[C@H](N)[C:1]#C[C@@:2]1(Br)O[N:3]1[CH3:4]
product: CC(N)[CH:1]=C=[C:2](Br)O[N:3]=[CH2:4]
bonds: broken C2–N3, C4–H5; formed C1–H5
reaction energy: -9 kcal/mol

reactant: C[C@H](N)C#C[C@@]1(Br)[O:1][N:2]1[CH3:3]
product: C[C@H](N)C#C[C@@](Br)([OH:1])[N:2]=[CH2:3]
bonds: broken O1–N2, C3–H4; formed O1–H4
reaction energy: -41 kcal/mol

reactant: CN1O[C@]1(Br)C#[C:3][C@H:1](C)[NH2:2]
product: CN1OC1(Br)C#[CH:3].C[CH:1]=[NH:2]
bonds: broken C1–C3, N2–H4; formed C3–H4
reaction energy: 23 kcal/mol